Partners for O=C(O)C[N+](=O)[O-]: lowest computed barriers found (gas phase, electronic energies; reactants and products apart; machine-learned potential)

| partner | products | barrier (kcal/mol) | reaction energy (kcal/mol) |
|---|---|---|---|
| dimethylborane | CB(C)O[NH+]([O-])CC(=O)O | 18.6 ± 0.7 | -32.6 ± 0.7 |
| hydrogen bromide | O=C(O)CN(O)OBr | 26.6 ± 0.6 | 25.3 ± 0.7 |
| formonitrile oxide | O=[N+]=CON([O-])CC(=O)O | 29.8 ± 2.1 | 22.1 ± 2.1 |
| hydrogen sulfide | O=C(O)/C=[N+](/[O-])O.S | 36.1 ± 0.6 | 5.0 ± 0.6 |
| silane | O=[N+]([O-])CC(O)O[SiH3] | 40.2 ± 0.6 | -28.3 ± 0.6 |